Computed reactions and their energies (gas phase, no zero-point energy; machine-learned potential, ±1.8 kJ/mol)

reactant: O=NSC1CN1
product: O=NNCC=S
reaction energy: -53 kJ/mol

reactant: O=NSC1CN1
product: O=NCNC=S
reaction energy: -87 kJ/mol

reactant: O=NSC1CN1
product: N=CCON=S
reaction energy: -18 kJ/mol

reactant: O=NSC1CN1
product: S=NOC1CN1
reaction energy: 45 kJ/mol

reactant: O=NSC1CN1
product: O=N[C@@H]1N[C@@H]1S
reaction energy: 15 kJ/mol